Calculated reactions, lowest barriers found (gas phase, no zero-point energy; reactants and products apart; closed-shell steps only)

O=C(O)CCCC(F)Cl

| product | barrier (kcal/mol) | reaction energy (kcal/mol) | kind |
|---|---|---|---|
| Cl.O=C(O)CC/C=C/F | 60.6 ± 0.6 | 20.8 ± 0.6 | loss of hydrogen chloride |
| F.O=C(O)CC/C=C/Cl | 66.3 ± 0.6 | 15.3 ± 0.6 | loss of hydrogen fluoride |
| C=C(O)O.C=CC(F)Cl | 71.5 ± 0.6 | 52.5 ± 0.6 |  |
| OC(O)=CCCC(F)Cl | 74.8 ± 0.6 | 25.9 ± 0.6 | [1,3] hydrogen shift |
| CCCC(F)Cl.O=C=O | 78.5 ± 0.6 | -5.0 ± 0.6 | loss of carbon dioxide |
| O.O=C=CCCC(F)Cl | 78.6 ± 0.6 | 38.7 ± 0.6 | loss of water |

CC(C)CC(C)(C)CBr

| product | barrier (kcal/mol) | reaction energy (kcal/mol) | kind |
|---|---|---|---|
| C.C=C(CBr)CC(C)C | 87.8 ± 2.1 | 19.6 ± 0.6 | loss of methane |

CN1NC1CO.O=C(F)ON1ON1F

| product | barrier (kcal/mol) | reaction energy (kcal/mol) | kind |
|---|---|---|---|
| CN1[C@@H](CO)N1[C@@](O)(F)ON1ON1F | 29.3 ± 1.0 | -5.3 ± 1.0 | addition |
| CN1NC1COC(=O)F.ON1ON1F | 39.4 ± 1.0 | -5.7 ± 1.0 |  |

N=C=C1ONCCC1=S

| product | barrier (kcal/mol) | reaction energy (kcal/mol) | kind |
|---|---|---|---|
| N#CC1=C(S)CCNO1 | 16.4 ± 0.6 | -25.3 ± 0.6 | [1,5] hydrogen shift |

N=C[C@@H]1N[C@H]1CO

| product | barrier (kcal/mol) | reaction energy (kcal/mol) | kind |
|---|---|---|---|
| N=C[CH-]/[NH+]=C/CO | 40.3 ± 0.5 | 11.7 ± 0.5 | ring opening |
| N=C(/C=C\N)CO | 57.0 ± 2.1 | -18.6 ± 0.5 |  |
| N=CC(=N)CCO | 70.4 ± 2.1 | -15.4 ± 0.5 |  |

N[C@@H]1O[C@]1(N)Cl

| product | barrier (kcal/mol) | reaction energy (kcal/mol) | kind |
|---|---|---|---|
| Cl.N=CC(N)=O | 4.1 ± 0.4 | -19.6 ± 0.4 | loss of hydrogen chloride |
| N=C(Cl)C(N)O | 30.9 ± 0.4 | -14.7 ± 0.4 |  |

CC(C)(S)C(N)(O)F

| product | barrier (kcal/mol) | reaction energy (kcal/mol) | kind |
|---|---|---|---|
| CC(C)(S)C(N)=O.F | 22.0 ± 0.6 | -1.2 ± 0.6 | loss of hydrogen fluoride |
| CC(C)(S)C(=O)F.N | 40.9 ± 0.6 | 6.9 ± 0.6 | loss of ammonia |
| CC(C)(S)C(=N)F.O | 61.7 ± 0.6 | 16.6 ± 0.6 | loss of water |
| CC(C)S.NC(=O)F | 81.9 ± 0.6 | 0.8 ± 0.6 |  |

CC(C)CCC(Cl)C(C)C

| product | barrier (kcal/mol) | reaction energy (kcal/mol) | kind |
|---|---|---|---|
| CC(C)=CCCC(C)C.Cl | 53.6 ± 0.7 | 18.6 ± 0.7 | loss of hydrogen chloride |

CN/C(C)=C(\C)C=S

| product | barrier (kcal/mol) | reaction energy (kcal/mol) | kind |
|---|---|---|---|
| CNC1CSC=C1C | 64.5 ± 0.6 | -3.1 ± 0.6 |  |
| C[C@@H]1N(C)[C@@]1(C)C=S | 76.9 ± 0.6 | 21.9 ± 0.6 |  |

C#CC(C)Cl.N=CNC#CO

| product | barrier (kcal/mol) | reaction energy (kcal/mol) | kind |
|---|---|---|---|
| C=C(C(=C=O)NC=N)C(C)Cl | 13.2 ± 0.8 | -73.2 ± 0.8 | addition |

C=CSC(=C)F.NNCCN=S

| product | barrier (kcal/mol) | reaction energy (kcal/mol) | kind |
|---|---|---|---|
| C=C(F)SCCS/N=C/CNN | 15.4 ± 2.2 | -42.4 ± 2.2 | addition |
| C=CSC(F)CS/N=C/CNN | 18.3 ± 2.2 | -40.3 ± 2.2 | addition |
| C=CSC(F)CS/N=C\CNN | 20.2 ± 2.2 | -40.2 ± 2.2 | addition |
| C=CSC(C)(F)S/N=C/CNN | 23.0 ± 2.2 | -41.2 ± 2.2 | addition |
| C=CSC(C)(F)N(N)CCN=S | 52.8 ± 2.2 | -27.6 ± 2.2 | addition |
| C=C(F)SC(C)NNCCN=S | 54.1 ± 2.2 | -19.4 ± 2.2 | addition |

CO[C@@H](C)[C@@H](S)CF

| product | barrier (kcal/mol) | reaction energy (kcal/mol) | kind |
|---|---|---|---|
| C=C(S)C(C)OC.F | 64.0 ± 0.6 | 8.5 ± 0.6 | loss of hydrogen fluoride |
| C=CC(S)CF.CO | 69.9 ± 0.6 | 19.8 ± 0.6 | loss of methanol |
| COC(C)/C=C/F.S | 77.9 ± 2.1 | 21.7 ± 0.6 | loss of hydrogen sulfide |
| CO/C(C)=C/CF.S | 77.9 ± 2.1 | 15.6 ± 0.6 | loss of hydrogen sulfide |
| CF.COC(C)C=S | 86.9 ± 0.6 | 25.1 ± 0.6 | loss of fluoromethane |
| CO[C@@H](C)C[C@H](F)S | 98.0 ± 0.6 | -2.1 ± 0.6 |  |